Computed activation energies (gas phase, no zero-point energy; relative to the pair in contact; ±2 kJ/mol)

From O=[N+]=O.OOCBr
* O=[N+]([O-])O.[OH+]=CBr, Ea = 153 kJ/mol

---

From CSCOO.O=[N+]=O
* C=[S+]C.O=[N+]([O-])OO, Ea = 5 kJ/mol
* CS(=O)COO.N#[O+], Ea = 8 kJ/mol